Computed barriers for different R in [R]C(C)Cl with dimethylborane (gas phase, no zero-point energy; reactants and products apart; lowest routes found; from a machine-learned potential, ±0.02 eV)

R = fluoro: CBC.CC(F)Cl → CB(C)CC(F)Cl.[H][H]

| R | barrier (eV) | reaction energy (eV) |
|---|---|---|
| chloro | 1.42 | 0.11 |
| difluoromethyl | 1.52 | 0.11 |
| fluoro | 1.40 | 0.12 |
| H | 1.28 | 0.14 |
| carboxy | 1.56 | 0.09 |
| trifluoromethyl | 1.25 | 0.10 |